Retro-[4+2] cycloaddition: 6 computed examples (gas phase, electronic energies; products apart; closed-shell steps only; ±0.7 kcal/mol)

(reaction energy; kcal/mol)
- CSC1(C)CNON=N1 → C=N.CS/C(C)=N\N=O: +1.8
- CC1=C(C(C)CF)CNNC1 → C=C(C)C(=C)C(C)CF.N=N: +29.2
- COC#CC1=CCCSS1 → C=CC(=S)C#COC.C=S: +44.5
- CN(C)C1CCCC=C1F → C=C.C=C/C(F)=C\N(C)C: +45.0
- Cc1cn(C)c(F)nc1=O → C/N=C/C(C)=C=O.N#CF: +70.4
- CSC1(C)CNON=N1 → C/[S+]=C(/C)CN[O-].N#N: -30.5